Isomers, calculated energies in kcal/mol (gas phase, electronic energies; best shapes found; from a machine-learned potential, ±0.5 kcal/mol)

| isomer | energy |
|---|---|
| B1O[C@@H]2CN[C@H]2O1 | 0.0 |
| BOC1NCC1=O | 4.1 |
| O=C1C[NH+]2[BH2-]OC12 | 9.9 |
| BO[C@@H]1N2C[C@@]12O | 32.4 |